Retro-[2+2] cycloaddition, calculated (electronic energies, gas phase; closed-shell steps only)

barrier in kJ/mol
- SOOC1COO1 → C=O.O=COOS: 121 ± 9
- CC1(C=N)CON1 → C=O.CC(=N)C=N: 158 ± 9
- CCCC1(C)CNO1 → C=N.CCCC(C)=O: 161 ± 9
- CC#CN1COC1C → C=NC#CC.CC=O: 188 ± 2
- C=C[C@@H](C)[C@@]1(C)C[C@H](Cl)O1 → C=CC(C)C(=C)C.O=CCl: 217 ± 3
- C=C(C)[C@@H]1C[C@H](C)O1 → C=CC(=C)C.CC=O: 236 ± 8
- CC[C@@](C)(O)[C@]1(C)CCO1 → C=C(C)C(C)(O)CC.C=O: 253 ± 2
- CCOC1=NCC1 → C=C.CCOC#N: 254 ± 9
- CN(C)N1OCC1(F)F → C=C(F)F.CN(C)N=O: 271 ± 9
- C=C(N)C[C@@]1(C)C[C@H](C)[C@@H]1C → C=C(N)C/C(C)=C/C.C=CC: 284 ± 9
- C[C@@H](O)C1=CO[C@@H]1C → C#CC(C)O.CC=O: 321 ± 2
- C=C(N)C[C@@]1(C)C[C@H](C)[C@@H]1C → C/C=C\C.C=C(C)CC(=C)N: 326 ± 9